[3,3] sigmatropic shift, calculated barrier and reaction energy (gas phase, no zero-point energy; closed-shell steps only; machine-learned potential)

barrier, reaction energy in kJ/mol
BC=C=CCC(=S)N=O>>B/C=C(/C=C)ON=C=S  120 ± 9  -88 ± 9
BC=C=CCC(=S)N=O>>B/C=C(\C=C)ON=C=S  122 ± 9  -112 ± 9
C=CC(P)(N=C)NN=C>>C=C/C(P)=N\CCN=N  131 ± 3  -19 ± 3
C=NCC(C)/C=N/CO>>C=NCN(/C=C/C)CO  169 ± 3  17 ± 3
C=CC(P)(N=C)NN=C>>C=N/C(P)=C/CCN=N  172 ± 3  -16 ± 3
C#COC(=O)C(=O)S>>O=C=COC(S)=C=O  206 ± 2  65 ± 2